Lowest calculated barriers found (gas phase, no zero-point energy; products apart; closed-shell steps only; machine-learned potential, ±0.6 kcal/mol)

From CCP(CCl)C(C)NO
  CCP(CCl)C(C)=N.O   barrier 58.9 kcal/mol, reaction energy -29.8 kcal/mol
  CCP(CCl)NC(C)O   barrier 62.6 kcal/mol, reaction energy -47.3 kcal/mol
  CC=N.CCP(O)CCl   barrier 64.2 kcal/mol, reaction energy -36.1 kcal/mol